Computed reactions, easiest found (gas phase, no zero-point energy; reactants and products apart)

reactant: N=C=C=C1CO1.O=C1C=C1CO
product: N#C/C(=C1\CO1)[C@@H]1C(=O)[C@H]1CO
barrier: 59 ± 4 kJ/mol
reaction energy: -259 ± 4 kJ/mol

reactant: N=C=C=C1CO1.O=C1C=C1CO
product: N#C/C(=C1\CO1)C1(O)C=C1CO
barrier: 75 ± 4 kJ/mol
reaction energy: -195 ± 4 kJ/mol


reactant: CCC(=N)C(N)ON
product: CC/C(N)=C/N.N=O
barrier: 164 ± 2 kJ/mol
reaction energy: 133 ± 2 kJ/mol

reactant: CCC(=N)C(N)ON
product: CCC(=N)C=N.NO
barrier: 254 ± 3 kJ/mol
reaction energy: 68 ± 2 kJ/mol

reactant: CCC(=N)C(N)ON
product: CC/C([NH-])=C(/N)O[NH3+]
barrier: 273 ± 2 kJ/mol
reaction energy: 261 ± 2 kJ/mol


reactant: BCOCC(=C=CC=C)OC
product: [BH2-]=COCC(/C=C\C=C)=[O+]/C
barrier: 114 ± 3 kJ/mol
reaction energy: 61 ± 9 kJ/mol

reactant: BCOCC(=C=CC=C)OC
product: C=CC=C=C(CBOC)OC
barrier: 230 ± 3 kJ/mol
reaction energy: -233 ± 3 kJ/mol

reactant: BCOCC(=C=CC=C)OC
product: BCOC1C(/C=C\C)=C1OC
barrier: 243 ± 3 kJ/mol
reaction energy: 50 ± 3 kJ/mol

reactant: BCOCC(=C=CC=C)OC
product: BCOCC#CCC=C.C=O
barrier: 245 ± 3 kJ/mol
reaction energy: 72 ± 3 kJ/mol

reactant: BCOCC(=C=CC=C)OC
product: BCOCC(C#C)OC.C#C
barrier: 336 ± 3 kJ/mol
reaction energy: 199 ± 3 kJ/mol

reactant: BCOCC(=C=CC=C)OC
product: BCOCC1=C=CCCCO1
barrier: 439 ± 3 kJ/mol
reaction energy: -12 ± 3 kJ/mol